Isomers by computed energy, kcal/mol (gas phase, no zero-point energy; best shapes found; machine-learned potential)

C=C=C(C=O)C=O  0
C#CC(=C)OC=O  6 ± 1
C=C=C=COC=O  12 ± 1
CC#CC1OC1=O  15 ± 1
C1#C[C@H]2O[C@@H](C1)O2  68 ± 1

---

C1CC2CNN=C1S2  0
C=CCCC(=S)N=N  4 ± 1
C=N/N=C1/CC[CH-][SH+]1  42 ± 1

---

CCC1(C=O)CCCN1C  0
C=NCCC/C(=C\O)CC  11 ± 1
CC/C(=C/O)CC/C=N/C  14 ± 1
CC/C(=C/O)CC/C=N\C  17 ± 1
CCC1([C-]=O)CCC[NH+]1C  52 ± 1

---

NNCOC(N)=O  0
NC1(O)NNCO1  10 ± 1
N=C(O)OCNN  18 ± 1
N=C(O)O[CH-]N[NH3+]  83 ± 1

---

CC(=O)/C=C(\C)O  0
C/C(O)=C(/C)C=O  3 ± 1
C[C@]1(O)[C@H]2O[C@]21C  60 ± 1
CC(=O)C1(C)[CH-][OH+]1  82 ± 1

---

CC#CC(=O)C(C)N  0
C=C=C=C(O)C(C)N  18 ± 1
CC#C[C@@]1(O)N[C@@H]1C  23 ± 1

---

C=CC1=NC(=N)CC1  0
C=CC1=CCC(N)=N1  0
C=CC(=N)CCC#N  6 ± 1
C=C/C(CC)=N/C#N  11 ± 1
C=C=C1CCC(N)=N1  16 ± 1

---

CC(C)OC(=O)C(C)[SiH3]  0
C/C=C(\O[SiH3])OC(C)C  4 ± 1
C/C([SiH3])=C(/O)OC(C)C  24 ± 1

---

N=C1CN(C=O)[SiH2]O1  0
NC1=CN=CO[SiH2]O1  7 ± 1
NC1=CN(C=O)[SiH2]O1  10 ± 1
N=C=CN(C=O)[SiH2]O  24 ± 1
NC1=COC=N[SiH2]O1  25 ± 1
N/C(=C/N=C=O)O[SiH3]  35 ± 1
[CH]O[SiH2]/N=C\C(N)=O  74 ± 1

---

CC(C=O)C(=O)OS  0
CC1COOSC1=O  56 ± 1
CC(C[O-])C(=O)[S+]=O  60 ± 2